Calculated reactions (gas phase, electronic energies; relative to separate molecules; closed-shell steps only)

From N#C/C=C/C=N/Cl

| product | barrier (kcal/mol) |
|---|---|
| N#CC1C=CN1Cl | 43.5 ± 0.5 |
| Cl.N#C/C=C/C#N | 59.3 ± 2.1 |
| N#CC=C=CNCl | 72.1 ± 0.5 |

* * *

From C[C@@H]1O[C@]2(F)NS[C@H]1[SiH2]2

| product | barrier (kcal/mol) |
|---|---|
| C[C@H](O)[C@@H]1[SiH2]C(F)=NS1 | 46.7 ± 0.6 |

* * *

From Nc1ccc(/N=C/C=C/F)cc1

| product | barrier (kcal/mol) |
|---|---|
| NC1=C[C@@H]2C(=N[C@H]2/C=C/F)C=C1 | 54.8 ± 0.8 |

* * *

From CC(C)(C)C=C=C1C=CC=[S+]1

| product | barrier (kcal/mol) |
|---|---|
| CC(C)CC=C=C1C=CC=[S+]1 | 51.9 ± 0.8 |
| C[C+](C)C(C)C#C/C=C\C=S | 62.2 ± 0.8 |
| C.CC(C)=C=C=C1C=CC=[S+]1 | 67.1 ± 0.8 |

* * *

From CC1CC(=O)N(O)C1

| product | barrier (kcal/mol) |
|---|---|
| CC1C=NC(=O)C1.O | 70.1 ± 0.6 |
| C=C(C)CC(=O)NO | 77.5 ± 2.1 |
| CC1C=C(O)N(O)C1 | 79.7 ± 0.6 |
| C=C(C)C/C(O)=N/O | 86.8 ± 2.1 |
| C=C(O)N(O)/C=C/C | 104.5 ± 0.6 |

* * *

From FC1NSC=C1Cl

| product | barrier (kcal/mol) |
|---|---|
| Clc1cnsc1.F | 28.4 ± 0.5 |
| FC1=CSNC1Cl | 41.4 ± 0.5 |
| N=C(F)C(Cl)C=S | 73.9 ± 0.5 |
| N/C(F)=C(/Cl)C=S | 75.1 ± 0.5 |

* * *

From C=N/C(=C/O)C(=C)[SiH3]

| product | barrier (kcal/mol) |
|---|---|
| C=N/C(C=O)=C(/C)[SiH3] | 24.0 ± 0.6 |

* * *

From CN=C=C=C=CCS

| product | barrier (kcal/mol) |
|---|---|
| C/N=C1/C=C=CCS1 | 38.2 ± 0.6 |
| C/N=C/C#CC1CS1 | 44.3 ± 0.6 |
| C[N+]#CC#CCC[S-] | 44.6 ± 0.6 |

* * *

From C#C/C(S)=C/O.C=CC(N)SC

| product | barrier (kcal/mol) |
|---|---|
| C#CC(=S)[C@@H](O)[C@H](C)[C@H](N)SC | 29.7 ± 0.9 |
| C#C[C@@](S)(C=O)CC[C@H](N)SC | 31.2 ± 0.8 |
| C#C[C@@](S)(C=O)CC[C@@H](N)SC | 31.8 ± 0.8 |
| CS/C(N)=C/C/C=C/C(S)=C/O | 34.2 ± 0.8 |
| C=CC(NC(=C)/C(S)=C/O)SC | 70.1 ± 0.8 |

* * *

From O/C=C/C=N\c1ccc(C(F)(F)F)cc1

| product | barrier (kcal/mol) |
|---|---|
| O[C@@H]1C=CN=C2C=CC(C(F)(F)F)=C[C@@H]21 | 38.9 ± 1.1 |

* * *

From Br/N=C\C=C\Cc1ccccc1

| product | barrier (kcal/mol) |
|---|---|
| BrN[C]/C=C/Cc1ccccc1 | 60.4 ± 0.8 |
| Br/N=C\C/C=C/c1ccccc1 | 83.1 ± 0.9 |

* * *

From C#CO[C@@H](O)[C@@H](C)C1=NC1

| product | barrier (kcal/mol) |
|---|---|
| C=C=O.CC(C=O)C1=NC1 | 20.8 ± 0.7 |
| C/C(=C/O)C1=NC1.C=C=O | 29.3 ± 0.7 |
| C#CO.CC(C=O)C1=NC1 | 44.5 ± 0.7 |
| C#COC=O.CC=C=NC | 47.4 ± 0.7 |